Reactions found by calculation (gas phase, electronic energies; reactants and products apart; closed-shell steps only)

C=[C:1]1C2=[CH:4]C[C:3](=N[CH2:2]1)C2 → C=[C:1]=C1C[C@@:3]2(N=[CH2:2])C[C@@H:4]12 ([3,3] sigmatropic shift): broken C1–C2; formed C3–C4; barrier 25.9 ± 0.7 kcal/mol   ΔE -2.7 ± 0.6 kcal/mol

C=C1CN=[C:1]2C[CH:2]=C1[CH2:3]2 → C=C1CN=[C:1]2C[CH:2]2C1=[CH2:3] ([1,3] shift of a group): broken C1–C3; formed C1–C2; barrier 29.9 ± 0.7 kcal/mol   ΔE -19.6 ± 0.7 kcal/mol

C=C1[CH2:1]N=[C:2]2C[CH:3]=[C:4]1C2 → C=C1[CH:1]=N[C@:2]23C[CH2:3][C@:4]12C3 (rearrangement): broken C1–H5; formed C2–C4, C3–H5; barrier 43.8 ± 0.7 kcal/mol   ΔE -28.0 ± 0.7 kcal/mol

C=C1C[N:1]=[C:2]2C[C:4]1=C[CH2:3]2 → C=C1C[NH:1][C@@:2]23C[C@@:4]12C=[CH:3]3 (rearrangement): broken C3–H5; formed N1–H5, C2–C4; barrier 49.9 ± 0.7 kcal/mol   ΔE -4.0 ± 0.6 kcal/mol

C1=C2CC(=NCC2=[CH2:1])[CH2:2]1 → C1=[CH:2]C2=NCC([CH3:1])=C1C2 ([1,5] hydrogen shift): broken C2–H3; formed C1–H3; barrier 73.1 ± 0.7 kcal/mol   ΔE 14.4 ± 0.6 kcal/mol

FCO[C:4]#C[CH2:3][N:2]=[CH2:1] → FCO[CH:4]=C=[CH2:3].[CH:1]#[N:2] (loss of hydrogen cyanide): broken C1–H5, N2–C3; formed C4–H5; barrier 39.0 ± 0.6 kcal/mol   ΔE -5.2 ± 0.6 kcal/mol

C=N[CH2:1][C:2]#COCF → C=N/[CH:1]=[CH:2]\[C]OCF ([1,2] hydrogen shift): broken C1–H3; formed C2–H3; barrier 66.1 ± 0.6 kcal/mol   ΔE 19.1 ± 0.6 kcal/mol

FCOC#[C:3]C[N:2]=[CH2:1] → FCO[C][C:3]12C[N:2]1[CH2:1]2 (rearrangement): formed C1–C3, N2–C3; barrier 70.0 ± 0.6 kcal/mol   ΔE 39.6 ± 0.6 kcal/mol

C=N[CH2:1]C#[C:2]OCF → C=N[CH:1]=C=[CH:2]OCF ([1,3] hydrogen shift): broken C1–H3; formed C2–H3; barrier 82.9 ± 0.6 kcal/mol   ΔE -9.2 ± 0.6 kcal/mol

C1C[N:4]=[CH:3]O1.C[c:1]1cc[c:2](F)o1 → C[C@:1]12C=C[C@:2](F)(O1)[N:4]1CCO[C@@H:3]21 ([4+2] cycloaddition): formed C1–C3, C2–N4; barrier 27.3 ± 0.8 kcal/mol   ΔE -3.5 ± 0.8 kcal/mol

C1C[N:4]=[CH:3]O1.Fc1c[cH:2]c([CH3:1])o1 → FC1=C[CH:2]([N:4]2CCO[CH2:3]2)C(=[CH2:1])O1 (addition): broken C1–H5; formed C2–N4, H5–C3; barrier 57.1 ± 0.8 kcal/mol   ΔE 13.6 ± 0.8 kcal/mol

C1=N[CH2:3]CO1.C[c:1]1cc[c:2](F)o1 → C[C@@H:1]1C=C[C@@:2](F)([C@@H:3]2COC=N2)O1 (addition): broken C3–H4; formed C1–H4, C2–C3; barrier 61.2 ± 0.9 kcal/mol   ΔE -19.3 ± 0.8 kcal/mol

C1=N[CH2:3]CO1.C[c:1]1oc(F)c[cH:2]1 → C[C@@:1]1([C@H:3]2COC=N2)OC(F)=C[CH2:2]1 (addition): broken C3–H4; formed C1–C3, C2–H4; barrier 93.4 ± 0.9 kcal/mol   ΔE -14.8 ± 0.8 kcal/mol

C[SiH:1]([CH3:2])[C:3](C)(C)C → C[CH:3](C)C.C[SiH:1]=[CH2:2] (fragmentation): broken Si1–C3, C2–H4; formed C3–H4; barrier 94.1 ± 0.5 kcal/mol   ΔE 49.8 ± 0.5 kcal/mol

CC(C)(C)[SiH:2]([CH3:1])[CH3:3] → CC(C)(C)[SiH:2]=[CH2:3].[CH4:1] (loss of methane): broken C1–Si2, C3–H4; formed C1–H4; barrier 95.0 ± 0.5 kcal/mol   ΔE 51.5 ± 0.5 kcal/mol

C[SiH:1](C)[C:2](C)(C)[CH3:3] → C[Si:1](C)([CH:2](C)C)[CH3:3] (rearrangement): broken Si1–H4, C2–C3; formed Si1–C3, C2–H4; barrier 96.8 ± 0.5 kcal/mol   ΔE -9.6 ± 0.5 kcal/mol

CC(C)([SiH:2](C)[CH3:1])[CH3:3] → CC1(C)[SiH:2](C)[CH2:3]1.[CH4:1] (loss of methane): broken C1–Si2, C3–H4; formed C1–H4, Si2–C3; barrier 100.3 ± 0.6 kcal/mol   ΔE 38.1 ± 0.5 kcal/mol

N/C=C1/CN[S:1][N:2](S)C1Cl → N/C=C(/CN[S-:1])C(Cl)[N:2]=[SH+] (ring opening): broken S1–N2; barrier 37.2 ± 2.1 kcal/mol   ΔE 33.0 ± 2.1 kcal/mol

CC/[CH:1]=C(N)/C=[C:2](/C)SC → CC[C@@H:1]1C(N)=C[C@:2]1(C)SC (ring closure (ring of 4)): formed C1–C2; barrier 41.5 ± 0.7 kcal/mol   ΔE 7.5 ± 0.7 kcal/mol

CS/[C:2](C)=C\C(N)=C\[CH2:1]C → CS[CH:2](C)/C=C(N)/C=[CH:1]/C ([1,5] hydrogen shift): broken C1–H3; formed C2–H3; barrier 76.6 ± 0.7 kcal/mol   ΔE -2.8 ± 0.7 kcal/mol

CC/C=[C:1](/C=C(\SC)[CH3:3])[NH2:2] → CCC=[C:1]=CC(SC)=[CH2:3].[NH3:2] (loss of ammonia): broken C1–N2, C3–H4; formed N2–H4; barrier 82.0 ± 0.7 kcal/mol   ΔE 32.1 ± 0.7 kcal/mol

CCC(C)(C)[CH:2]([CH2:1]C)[Cl:3] → CCC(C)(C)/[CH:2]=[CH:1]/C.[ClH:3] (loss of hydrogen chloride): broken C1–H4, C2–Cl3; formed Cl3–H4; barrier 51.8 ± 0.6 kcal/mol   ΔE 18.3 ± 0.6 kcal/mol

CC[CH:1](Cl)[C:2](C)(C)[CH2:3]C → CC[CH2:1]Cl.C[C:2](C)=[CH:3]C (fragmentation): broken C1–C2, C3–H4; formed C1–H4; barrier 110.9 ± 0.6 kcal/mol   ΔE 22.6 ± 0.6 kcal/mol

CCC(Cl)[C:1](C)([CH3:2])[CH2:3]C → CCC(Cl)[C:1](C)=[CH2:2].C[CH3:3] (loss of ethane): broken C1–C3, C2–H4; formed C3–H4; barrier 114.4 ± 0.6 kcal/mol   ΔE 21.6 ± 0.6 kcal/mol

Cl[C@H:1]1[C@H]2CC[N:2]21.OC[SiH:3](O)O → OC[Si:3](O)(O)[N:2]1CCC1[CH2:1]Cl (two become one): broken C1–N2, Si3–H4; formed C1–H4, N2–Si3; barrier 47.0 ± 2.1 kcal/mol   ΔE -63.4 ± 0.8 kcal/mol